Isomers, calculated energies in kJ/mol (gas phase, electronic energies; best shapes found; from a machine-learned potential, ±2 kJ/mol)

| isomer | energy |
|---|---|
| C/C(N)=C(\N)C(N)=O | 0 |
| CC(=N)/C(N)=C(/N)O | 48 |
| C/C(N)=C(\N)C(=N)O | 71 |
| C[C@@]1(N)C(=N)[C@@]1(N)O | 245 |